Substituent effects on [R]C[Si](C)(C)Cl with hydroxyborane, calculated (electronic energies, gas phase; reactants and products apart; lowest routes found; from a machine-learned potential, ±3 kJ/mol)

R = dimethylphosphino: BO.CP(C)C[Si](C)(C)Cl → CP(C)C(BO)[Si](C)(C)Cl.[H][H]

| R | barrier (kJ/mol) | reaction energy (kJ/mol) |
|---|---|---|
| trifluoromethyl | 182 | -1 |
| acetyl | 177 | -6 |
| hydroxy | 178 | -15 |
| hydroxymethyl | 185 | -3 |
| chloromethyl | 180 | -2 |
| dimethylphosphino | 172 | -9 |